Calculated reaction energies (gas phase, electronic energies; products apart, ions in contact)

Start: CCC(C(C)=O)C(C)(C)N
1. CC[C@@H]1C(C)(C)N[C@]1(C)O; ΔE = 11.2 ± 0.7 kcal/mol

Start: C=C1OC(=O)N2CN1C=CS2
1. C=C([O-])/[N+](=C/C=S)CN=C=O; ΔE = 28.7 ± 2.2 kcal/mol
2. C#CN1C=CSN(C(=O)O)C1; ΔE = 17.2 ± 0.8 kcal/mol
3. [CH-]=C1OC(=O)N2C[NH+]1C=CS2; ΔE = 72.2 ± 0.8 kcal/mol

Start: CC1(OOS)CC1
1. CC1(O[SH]=O)CC1; ΔE = -50.6 ± 0.5 kcal/mol
2. CC1([O-])CC1.O=[SH+]; ΔE = -2.9 ± 2.1 kcal/mol

Start: CC(=O)COC(C)O
1. C[C@@H]1OC[C@@](C)(O)O1; ΔE = -4.8 ± 0.3 kcal/mol
2. CC(=O)CO.CC=O; ΔE = 11.6 ± 0.3 kcal/mol
3. C=CO.CC(=O)CO; ΔE = 20.9 ± 0.3 kcal/mol
4. C=C(C)O.CC(=O)O; ΔE = -3.9 ± 0.3 kcal/mol
5. C.CC1OCC(=O)O1; ΔE = -3.1 ± 0.3 kcal/mol
6. C=C(O)COC(C)O; ΔE = 11.6 ± 0.3 kcal/mol
7. C=O.CC=O.CC=O; ΔE = 38.1 ± 0.3 kcal/mol
8. C.CC(=O)COC=O; ΔE = 0.5 ± 0.3 kcal/mol

Start: C=C1C[C@@]2(ONS2)[C@@H](C)[C@H]1N
1. C=C1CC(=O)[C@@H](C)[C@H]1N.N=S; ΔE = -19.3 ± 2.1 kcal/mol
2. C=CC1(C/C(C)=C/N)ONS1; ΔE = 12.9 ± 0.8 kcal/mol

Start: C=C1[C@@H](C)CS[C@@H]1N
1. CC1CSC/C1=C/N; ΔE = -1.2 ± 0.6 kcal/mol
2. C=C(C=N)C(C)CS; ΔE = 14.7 ± 0.6 kcal/mol
3. C/C(=C/N)C(C)C=S; ΔE = 12.2 ± 0.6 kcal/mol
4. C/C(=C\N)C(C)C=S; ΔE = 13.9 ± 0.6 kcal/mol
5. C=C1[C@H]([S-])[NH2+]C[C@@H]1C; ΔE = 26.6 ± 0.6 kcal/mol
6. C[C@H]1CS[C@@H]2N[C@]12C; ΔE = 8.6 ± 0.6 kcal/mol